Calculated barriers (electronic energies, gas phase; relative to separate molecules; closed-shell steps only; machine-learned potential)

reactant: CS/C=C(\C)C(=O)N/C=N/N
product: CS/C=C(\C)C(=O)N/[C-]=N/[NH3+]
barrier: 51.1 ± 0.8 kcal/mol

reactant: CS/C=C(\C)C(=O)N/C=N/N
product: CS/C=C(\C)C(=O)N/C=[NH+]/[NH-]
barrier: 66.3 ± 0.8 kcal/mol

reactant: CS/C=C(\C)C(=O)N/C=N/N
product: C/C=C\SC.N/N=C/N=C=O
barrier: 66.7 ± 0.8 kcal/mol

reactant: CS/C=C(\C)C(=O)N/C=N/N
product: C.C=C(C=S)C(=O)N/C=N/N
barrier: 71.7 ± 0.8 kcal/mol


reactant: C[C@@H]1NN[C@@]1(P)C(=O)F
product: CC1NN[PH2]=C1C(=O)F
barrier: 36.6 ± 2.1 kcal/mol

reactant: C[C@@H]1NN[C@@]1(P)C(=O)F
product: CC(NN)C(=P)C(=O)F
barrier: 43.8 ± 0.6 kcal/mol

reactant: C[C@@H]1NN[C@@]1(P)C(=O)F
product: C[C@@H]1NN[C@]12P[C@@]2(O)F
barrier: 56.3 ± 0.6 kcal/mol

reactant: C[C@@H]1NN[C@@]1(P)C(=O)F
product: CC1/C(=C(\[O-])F)N[NH+]1P
barrier: 56.6 ± 0.7 kcal/mol

reactant: C[C@@H]1NN[C@@]1(P)C(=O)F
product: C=CC(P)(NN)C(=O)F
barrier: 70.6 ± 0.6 kcal/mol

reactant: C[C@@H]1NN[C@@]1(P)C(=O)F
product: C=CNN/C(P)=C(/O)F
barrier: 70.7 ± 0.6 kcal/mol


reactant: C=C(C(N)NO)C(C)(C)Cl
product: C=C(C)C(=C)C(N)NO.Cl
barrier: 46.1 ± 0.7 kcal/mol

reactant: C=C(C(N)NO)C(C)(C)Cl
product: C/C(=C/N)C(C)(C)Cl.N=O
barrier: 49.7 ± 0.7 kcal/mol

reactant: C=C(C(N)NO)C(C)(C)Cl
product: C=C(/C=N/O)C(C)(C)Cl.N
barrier: 55.8 ± 0.7 kcal/mol

reactant: C=C(C(N)NO)C(C)(C)Cl
product: CC(C)(Cl)/C(=C/N)CNO
barrier: 57.5 ± 2.1 kcal/mol

reactant: C=C(C(N)NO)C(C)(C)Cl
product: C=C(C(=N)N)C(C)(C)Cl.O
barrier: 63.9 ± 0.7 kcal/mol

reactant: C=C(C(N)NO)C(C)(C)Cl
product: C=CC(C)(C)Cl.N/C=N\O
barrier: 77.8 ± 0.7 kcal/mol


reactant: NC1(CF)C=CC1
product: C=C/C=C(/N)CF
barrier: 31.1 ± 0.5 kcal/mol

reactant: NC1(CF)C=CC1
product: C=C/C=C(\N)CF
barrier: 40.1 ± 0.5 kcal/mol

reactant: NC1(CF)C=CC1
product: FC[C@@]12CC[C@@H]1N2
barrier: 82.4 ± 0.5 kcal/mol

reactant: NC1(CF)C=CC1
product: C/C=C\C(=N)CF
barrier: 87.7 ± 0.5 kcal/mol

reactant: NC1(CF)C=CC1
product: C=C(N)C/C=C\F
barrier: 87.9 ± 0.5 kcal/mol


reactant: C/N=C/C(N)N.CC(O)SCl
product: C/[NH+]=C/C(N)N.CC=O.[S-]Cl
barrier: 19.8 ± 0.8 kcal/mol

reactant: C/N=C/C(N)N.CC(O)SCl
product: CN[C@@H](C(N)N)[C@](C)(O)SCl
barrier: 85.9 ± 0.8 kcal/mol


reactant: O=C1OC(O)=C2CB12
product: O=C(O)C1=[B-](C#[O+])C1
barrier: 4.1 ± 0.6 kcal/mol

reactant: O=C1OC(O)=C2CB12
product: O=C1OC(=O)C2CB12
barrier: 30.7 ± 0.6 kcal/mol

reactant: O=C1OC(O)=C2CB12
product: O=C1BC=C=C(O)O1
barrier: 39.5 ± 0.6 kcal/mol


reactant: NC(F)CBr.S=C=C1C=CS1
product: F[C@@H](CBr)N[C@@H]1CC(=C=S)S1
barrier: 51.9 ± 0.8 kcal/mol

reactant: NC(F)CBr.S=C=C1C=CS1
product: F[C@@H](CBr)N[C@H]1CSC1=C=S
barrier: 53.1 ± 0.8 kcal/mol

reactant: NC(F)CBr.S=C=C1C=CS1
product: F[C@@H](CBr)N[C@@H]1C=C(C=S)S1
barrier: 58.4 ± 0.8 kcal/mol


reactant: CN1CC=C1CO
product: C=C/C(CO)=N/C
barrier: 29.6 ± 0.5 kcal/mol

reactant: CN1CC=C1CO
product: CN1CCC12CO2
barrier: 49.2 ± 0.5 kcal/mol

reactant: CN1CC=C1CO
product: C[NH+]1CC=C1[CH-]O
barrier: 78.3 ± 0.5 kcal/mol